Easiest reactions found, calculated (gas phase, electronic energies; relative to separate molecules; products apart, ions in contact; closed-shell steps only; from a machine-learned potential, ±0.7 kcal/mol)

Reactions of CN[C@@](C)(Br)O[C@H](C)CS

| product | reaction energy (kcal/mol) | barrier (kcal/mol) |
|---|---|---|
| CC(Br)CS.CNC(C)=O | -7.7 | 41.1 |
| C/N=C(\C)[OH+]C(C)CS.[Br-] | 43.7 | 56.6 |
| C/C=C/S.CNC(C)(O)Br | 15.8 | 65.7 |
| CBr.CC(=N)OC(C)CS | 6.4 | 69.7 |

---

Reactions of C=COC(C)(C)N

| product | reaction energy (kcal/mol) | barrier (kcal/mol) |
|---|---|---|
| CC(C)=N.CC=O | 3.9 | 30.9 |
| C=C(C)N.CC=O | 7.7 | 39.2 |
| C=CO.CC(C)=N | 13.1 | 43.6 |
| C=COC(=C)C.N | 19.4 | 78.0 |

---

Reactions of CCOC(F)(Cl)/C(C)=C(\C)N

| product | reaction energy (kcal/mol) | barrier (kcal/mol) |
|---|---|---|
| CCO[C@@](F)(Cl)[C@H](C)C(C)=N | -3.2 | 58.8 |
| C/C(=C(/F)Cl)C(C)N.CC=O | 21.1 | 59.5 |

---

Reactions of C=C1CCC/C1=C\NN

| product | reaction energy (kcal/mol) | barrier (kcal/mol) |
|---|---|---|
| C=C1CCC=C1C=N.N | -12.3 | 74.9 |

---

Reactions of OCS/N=C\F.S=CC1NO1

| product | reaction energy (kcal/mol) | barrier (kcal/mol) |
|---|---|---|
| F/C=N\SCOSCC1NO1 | -7.5 | 45.7 |

---

Reactions of C/C(N)=C\C(C)CN(C)O

| product | reaction energy (kcal/mol) | barrier (kcal/mol) |
|---|---|---|
| C=NCC(C)/C=C(\C)N.O | -20.8 | 60.1 |
| CC(=N)CC(C)CN(C)O | -2.9 | 65.0 |
| C/N=C/C(C)/C=C(\C)N.O | -24.7 | 75.1 |
| C.C=C(N)/C=C\CN(C)O | 21.8 | 85.2 |
| C[C@@H](N)[C@@H]1CN(O)C[C@@H]1C | -9.5 | 103.1 |

---

Reactions of C#CCC/C=N\C

| product | reaction energy (kcal/mol) | barrier (kcal/mol) |
|---|---|---|
| C=C=CN(C)C=C | 1.3 | 44.9 |

---

Reactions of FCC=C=C=C1NCO1

| product | reaction energy (kcal/mol) | barrier (kcal/mol) |
|---|---|---|
| C=[NH+]C([O-])=C=C=CCF | -1.7 | 31.6 |
| C=O.N=C=C=C=CCF | 10.8 | 42.9 |
| C=C=C=C=C1NCO1.F | 21.6 | 73.1 |